Loss of formic acid, calculated (electronic energies, gas phase; products apart; closed-shell steps only)

barrier, reaction energy in kJ/mol
- CC(=O)C(C)(Cl)OCO → C/C(O)=C(\C)Cl.O=CO: 263 ± 3, -6 ± 3
- C1OCN(C2CO2)O1 → C=NC1CO1.O=CO: 320 ± 9, -155 ± 2
- O[C@@H]1OC[C@H]2C[C@@H]2O1 → C=CCC=O.O=CO: 68 ± 2, -187 ± 2
- CC(=O)C(C)(Cl)OCO → C/C(O)=C(/C)Cl.O=CO: 253 ± 3, 10 ± 3